Calculated relative energies of isomers, kJ/mol (electronic energies, gas phase; best shapes found; from a machine-learned potential, ±4 kJ/mol)

N#CC(Cc1ccc(Cl)cc1)N=C=O  0
N#C[C@H]1NC(=O)[C@@H]1c1ccc(Cl)cc1  28
N#C[C@H]1N=C(O)[C@@H]1c1ccc(Cl)cc1  86
N#C[C@@H]1[C@@H](c2ccc(Cl)cc2)N1C=O  112

CC[C@]1(C)SCC[C@H]1C  0
CCSC1(C)CCCC1  22
C=CC(C)(CC)SCC  88